Calculated reactions and barriers (electronic energies, gas phase; reactants and products apart; closed-shell steps only; from a machine-learned potential)

reactant: O[C:2]1([OH:1])[SiH2]C[O:3]1
product: O[C:2]([SiH2]C[OH:3])=[O:1]
bonds: broken O1–H4, C2–O3; formed O3–H4
reaction energy: -26 ± 1 kcal/mol
barrier: 28 ± 1 kcal/mol

reactant: C1O[C:2]([OH:1])([OH:3])[SiH2]1
product: C1O[C:2](=[O:3])[SiH2]1.[OH2:1]
bonds: broken O1–C2, O3–H4; formed O1–H4
reaction energy: -4 ± 1 kcal/mol
barrier: 38 ± 1 kcal/mol

reactant: O[C:1]1([OH:2])OC[SiH2:3]1
product: O[C:1](OC[SiH3:3])=[O:2]
bonds: broken C1–Si3, O2–H4; formed Si3–H4
reaction energy: -29 ± 1 kcal/mol
barrier: 46 ± 1 kcal/mol


reactant: CCC(CP)[OH:1].N/[CH:2]=[CH:3]/CF
product: CC[C@@H](CP)[O:1][C@H:2](N)[CH2:3]CF
bonds: broken O1–H4; formed O1–C2, H4–C3
reaction energy: -19 ± 1 kcal/mol
barrier: 39 ± 1 kcal/mol


reactant: C[C:1]1=C(N)[CH2:2]OCC1(S)[N:3]=[S:4]
product: C[C@:1]12C(N)=[CH:2]OC[C@@]1(S)[N:3]2[SH:4]
bonds: broken C2–H5; formed C1–N3, S4–H5
reaction energy: 3 ± 2 kcal/mol
barrier: 23 ± 2 kcal/mol

reactant: CC1=C(N)COCC1([SH:1])[N:2]=[S:3]
product: CC1=C(N)COCC12[S:1][N:2]2[SH:3]
bonds: broken S1–H4; formed S1–N2, S3–H4
reaction energy: -1 ± 2 kcal/mol
barrier: 31 ± 2 kcal/mol


reactant: CCC(=C[CH2:1][CH2:2][Br:3])CC
product: CCC(=C[CH:1]=[CH2:2])CC.[BrH:3]
bonds: broken C1–H4, C2–Br3; formed Br3–H4
reaction energy: 17 ± 1 kcal/mol
barrier: 56 ± 1 kcal/mol


reactant: CC1([OH:3])[BH2-][NH2+]C1.S/C=[C:1]1/C[SiH2:2]1
product: CC1([OH+:3][SiH-:2]C/[CH:1]=C/S)[BH2-][NH2+]C1
bonds: broken C1–Si2, Si2–H4; formed C1–H4, Si2–O3
reaction energy: -21 ± 1 kcal/mol
barrier: 23 ± 1 kcal/mol


reactant: CC#CC(N)[OH:3].O=[C:1]1OC(F)[NH:2]1
product: CC#C[C@@H](N)[O:3][C:1](=O)O[C@H](F)[NH2:2]
bonds: broken C1–N2, O3–H4; formed C1–O3, N2–H4
reaction energy: -26 ± 1 kcal/mol
barrier: 42 ± 1 kcal/mol